Hydrogen shift: 6 computed examples (electronic energies, gas phase; closed-shell steps only; machine-learned potential)

reaction energy, barrier in kcal/mol
C=NC1(C)CSNCC1=O>>C=NC1(C)C[SH+]NC=C1[O-]  +56.3 ± 0.7  61.5 ± 0.7
OCC(CO)C1=CNCC1>>OCC(CO)C1C=[NH+][CH-]C1  +34.3 ± 0.7  64.6 ± 0.7
CCc1nc(=S)[nH][nH]c1=O>>CCc1[nH]c(=S)n[nH+]c1[O-]  +4.3 ± 0.7  71.9 ± 0.7
CCc1nc(=S)[nH][nH]c1=O>>CCC1N=C([S-])N=[NH+]C1=O  +35.6 ± 0.7  73.2 ± 2.1
[NH3+]Cc1ccncc1>>NCc1cc[nH+]cc1  -14.6 ± 0.6  75.2 ± 0.6
C[C@H]1[C@H](F)[C@](C)(N)N1S>>CC1[C-](F)C(C)(N)[NH+]1S  +67.1 ± 0.6  81.4 ± 0.6